Loss of ammonia, calculated reaction energy and barrier (gas phase, no zero-point energy; products apart; closed-shell steps only; machine-learned potential, ±0.6 kcal/mol)

(reaction energy, barrier; kcal/mol)
C=C/C=C(/COC)C(N)O | C=C/C=C(\C=O)COC.N | +6 | 42
C/C=C(\CN)C(N)NC | C/C=C(/C=N/C)CN.N | +5 | 59
N[C@H](O)N1N[C@@H]1F | N.O/C=N/N=C/F | -7 | 61
C=C(C)C(F)(Br)CCN | C=CC(F)(Br)C(=C)C.N | +16 | 65
CC(C)C(CN)[SiH2]NO | C=C([SiH2]NO)C(C)C.N | +12 | 65
CN=C=C=C(C)N(C)N | C=NC(C)=C=C=NC.N | -3 | 70
C=NCC(C)(N)CC | C=NCC(=C)CC.N | +18 | 71
CC(N)C/C(F)=C/CO | C=CC/C(F)=C/CO.N | +17 | 76
CCC(N)(CS)N(C)N | C/C=C(/CS)N(C)N.N | +19 | 76
CC(N)/N=C(/CN)CS | C=C/N=C(/CN)CS.N | +17 | 76
CCC(N)(F)C(C)(C)F | C/C=C(\F)C(C)(C)F.N | +24 | 81
C=N[C@H](Cl)[C@](N)(CF)C(C)C | C=NC(Cl)C(CF)=C(C)C.N | +18 | 83